Calculated reactions, lowest barriers found (gas phase, electronic energies; reactants and products apart; closed-shell steps only)

CO/C(SC)=C(/C)O
→ CO.C[S+]=C=C(C)[O-]: activation energy 182 ± 2 kJ/mol   energy change 249 ± 2 kJ/mol  (loss of methanol)
→ C=C=C(OC)SC.O: activation energy 367 ± 3 kJ/mol   energy change 153 ± 2 kJ/mol  (loss of water)

---

F[C@]1(Br)C[C@H]2N[C@H]2S1
→ Br.FC(=S)CC1C=N1: activation energy 175 ± 2 kJ/mol   energy change 145 ± 3 kJ/mol  (loss of hydrogen bromide)
→ Br.FC1=C[C@H]2N[C@H]2S1: activation energy 193 ± 2 kJ/mol   energy change 72 ± 2 kJ/mol  (loss of hydrogen bromide)
→ FC1(Br)C[CH-][NH+]=CS1: activation energy 233 ± 9 kJ/mol   energy change 66 ± 3 kJ/mol  (ring opening)
→ BrC1=C[C@H]2N[C@H]2S1.F: activation energy 241 ± 2 kJ/mol   energy change 37 ± 2 kJ/mol  (loss of hydrogen fluoride)
→ F[C@](S)(Br)C[C@@H]1C=N1: activation energy 271 ± 2 kJ/mol   energy change 106 ± 2 kJ/mol
→ N[C@@H]1C=C[C@](F)(Br)S1: activation energy 272 ± 2 kJ/mol   energy change -61 ± 2 kJ/mol
→ FC1(Br)CCN=CS1: activation energy 278 ± 3 kJ/mol   energy change -71 ± 2 kJ/mol
→ F[C@]1(Br)C[C@H](C=S)N1: activation energy 327 ± 9 kJ/mol   energy change 11 ± 2 kJ/mol

---

C=C(N)OC=N.CCOSC#N
→ CCOSC(=N)CC(=N)OC=N: activation energy 106 ± 4 kJ/mol   energy change -106 ± 4 kJ/mol  (addition)
→ C=C(NC(=N)SOCC)OC=N: activation energy 231 ± 4 kJ/mol   energy change -66 ± 4 kJ/mol  (addition)

---

C=N[C@](C)(CC)[C@H]1NNCO1
→ C1=NNCO1.CC/C(C)=N/C: activation energy 208 ± 3 kJ/mol   energy change 42 ± 3 kJ/mol
→ C/N=C(\C)C1NNCO1.C=C: activation energy 238 ± 3 kJ/mol   energy change 98 ± 3 kJ/mol  (loss of ethylene)
→ C1=NNCO1.C=[NH+][C-](C)CC: activation energy 251 ± 9 kJ/mol   energy change 179 ± 3 kJ/mol

---

S=C=NC(=C=S)C1=NC1
→ N#C/C(N=C=S)=C1\CS1: activation energy 120 ± 3 kJ/mol   energy change -148 ± 3 kJ/mol
→ S=C=NC1=C2CN2C1=S: activation energy 185 ± 3 kJ/mol   energy change 165 ± 3 kJ/mol  (ring closure (ring of 4))
→ S=C1N=C(C2=NC2)C1=S: activation energy 186 ± 9 kJ/mol   energy change 87 ± 3 kJ/mol  (ring closure (ring of 4))
→ S=C=NC(=C=S)C1=CN1: activation energy 263 ± 3 kJ/mol   energy change 140 ± 3 kJ/mol  ([1,3] hydrogen shift)
→ S=C=NC(=C=[SH+])C1=C[N-]1: activation energy 278 ± 3 kJ/mol   energy change 209 ± 3 kJ/mol  ([1,5] hydrogen shift)
→ S=C=N/C(C=S)=C1C=N/1: activation energy 290 ± 3 kJ/mol   energy change 17 ± 3 kJ/mol  ([1,5] hydrogen shift)

---

C=C=C(CC)[C@H]1[C@H](CBr)N1C
→ C=C1C(CC)=CN(C)C1CBr: activation energy 187 ± 3 kJ/mol   energy change -189 ± 3 kJ/mol  ([1,3] shift of a group)
→ C=C=C(CC)C(CCBr)N=C: activation energy 284 ± 9 kJ/mol   energy change -58 ± 3 kJ/mol